Calculated relative energies of isomers, kJ/mol (gas phase, no zero-point energy; best shapes found; ±2 kJ/mol)

| isomer | energy |
|---|---|
| N/C=C\C(=O)/C(F)=N\S | 0 |
| N=C/C=C(O)/C(F)=N\S | 33 |
| N=C/C=C(O)\C(F)=N/S | 88 |
| OC1(/C(F)=N\S)C=CN1 | 162 |

| isomer | energy |
|---|---|
| CC1=CC(Br)CO1 | 0 |
| CC(=O)/C=C/CBr | 2 |
| CC(=O)[C@H]1C[C@@H]1Br | 31 |
| C=C(Br)/C=C(/C)O | 35 |
| C/C(O)=C/C=C/Br | 39 |
| C=C(O)[C@H]1C[C@@H]1Br | 84 |
| C/C(O)=C1\CC1Br | 120 |
| C/C(O)=C1/CC1Br | 120 |

| isomer | energy |
|---|---|
| C[C@H]1C[C@H](Br)S[C@@H]1C | 0 |
| C/C=C(\C)CC(S)Br | 86 |
| C=C[C@@H](C)C[C@@H](S)Br | 94 |

| isomer | energy |
|---|---|
| C=C(C)/C(C=O)=C/Cl | 0 |
| CC1=C(C=O)C(Cl)C1 | 11 |
| CC1(Cl)CC=C1C=O | 19 |
| C=C1CC(Cl)/C1=C/O | 49 |
| CC1=CC(Cl)/C1=C/O | 56 |